Easiest reactions found, calculated (gas phase, no zero-point energy; reactants and products apart; ±0.7 kcal/mol)

From CNC.O=C(O)CC(=O)F
* CN(C)C(O)(F)CC(=O)O, barrier 24 kcal/mol, ΔE -13 kcal/mol
* CN(C)C(=O)CC(=O)F.O, barrier 33 kcal/mol, ΔE -6 kcal/mol